Lowest calculated barriers found (gas phase, electronic energies; closed-shell steps only; from a machine-learned potential)

CC1CCCC=C1S
  CC1CCCCC1=S   activation energy 55 ± 1 kcal/mol, ΔE = -4 ± 1 kcal/mol  ([1,3] hydrogen shift)
  CCCCCC=C=S   activation energy 77 ± 1 kcal/mol, ΔE = 23 ± 1 kcal/mol
  S[C@@]12CCCC[C@@H]1C2   activation energy 83 ± 2 kcal/mol, ΔE = 10 ± 1 kcal/mol
  C=C[C@@H](C)[C@@H](S)C=C   activation energy 94 ± 1 kcal/mol, ΔE = 26 ± 1 kcal/mol